Calculated relative energies of isomers, kcal/mol (electronic energies, gas phase; best shapes found; from a machine-learned potential)

| isomer | energy |
|---|---|
| C=Cc1noc([C]N)n1 | 0 |
| C=C/C(N=O)=N/C#CN | 46 ± 2 |
| NC1=C=NCC=C=NO1 | 49 ± 1 |
| NC#CN1CC=C1N=O | 68 ± 1 |

| isomer | energy |
|---|---|
| C=C(CNC)C(C)(C)O | 0 |
| C=C(C)OCCCNC | 9 ± 1 |
| CNCC1COC1(C)C | 11 ± 1 |
| CNC[C-]1C[OH+]C1(C)C | 96 ± 1 |

| isomer | energy |
|---|---|
| CC/C=C(\O)C=O | 0 |
| CCC(=C=O)CO | 13 ± 1 |
| CC[C@H]1C(=O)[C@@H]1O | 35 ± 1 |
| CCC1=C(O)C1O | 46 ± 1 |
| CC/C([C]O)=C/O | 46 ± 1 |

| isomer | energy |
|---|---|
| CC/C=C(\Cl)C(O)=S | 0 |
| CCC1SC(O)=C1Cl | 12 ± 1 |
| CCC(S)C(Cl)=C=O | 15 ± 1 |

| isomer | energy |
|---|---|
| C=C1C(=O)SCN1CC | 0 |
| CC[n+]1csc([O-])c1C | 1 ± 1 |
| OC1=C2CCCN2CS1 | 10 ± 1 |
| C=C(C=O)N(C=S)CC | 13 ± 1 |

| isomer | energy |
|---|---|
| C/C=C1/CS(=O)CN1 | 0 |
| C=CC(=N)CS(C)=O | 6 ± 1 |
| [CH2-][S+]1CC(=N)CCO1 | 23 ± 1 |
| CC1O[S+](C)C=C1[NH-] | 26 ± 1 |
| C=C/C([NH-])=C/[S+](C)O | 31 ± 1 |
| C=CC(=N)C[S+]([CH2-])O | 35 ± 1 |
| [CH2-][S+](C)OCC=C=N | 53 ± 1 |

| isomer | energy |
|---|---|
| C=C=C(C)C(C)C=O | 0 |
| C/C=C(\C)C1=COC1 | 12 ± 1 |
| CC1=CC(CO)=C1C | 36 ± 1 |
| C[C@H]1[C@H]2[C@]1(C)[C@]21CO1 | 39 ± 1 |
| CC1=C2CO[C@H]2[C@@H]1C | 44 ± 1 |

| isomer | energy |
|---|---|
| CCN1CC(BCl)CN1C | 0 |
| C=NCBC(Cl)CNCC | 21 ± 1 |
| CCN1CC(Cl)BCN1C | 29 ± 1 |

| isomer | energy |
|---|---|
| C/C=C/C=C(\N)CCS | 0 |
| C/C=C/CC1(N)CCS1 | 3 ± 1 |
| CC/C=C\C(=N)CCS | 4 ± 1 |
| C[C@H]1C[C@@H]1C(=N)CCS | 6 ± 1 |
| C[C@H]1C=C[C@]1(N)CCS | 17 ± 1 |
| CC/C=C\[C@]1(N)C[C@H]1S | 18 ± 1 |

| isomer | energy |
|---|---|
| N=C/[N+](=C/O)[B-](F)(F)F | 0 |
| [NH+]#CN(CO)[B-](F)(F)F | 16 ± 1 |
| N#C[NH+](CO)[B-](F)(F)F | 17 ± 1 |
| N=C(F)N(CO)B(F)F | 25 ± 1 |